Computed reactions and barriers (electronic energies, gas phase; reactants and products apart)

NC[C:1](C/C=C\F)([OH:2])[Br:3] → NC[C:1](C/C=C\F)=[O:2].[BrH:3] (loss of hydrogen bromide): broken C1–Br3, O2–H4; formed Br3–H4; reaction energy 61 ± 3 kJ/mol; activation energy 144 ± 3 kJ/mol

NC[C:1](O)([Br:2])[CH2:3]/C=C\F → NC/[C:1](O)=[CH:3]\C=C/F.[BrH:2] (loss of hydrogen bromide): broken C1–Br2, C3–H4; formed Br2–H4; reaction energy 82 ± 3 kJ/mol; activation energy 158 ± 3 kJ/mol

OC(Br)(C[NH2:1])C/[CH:2]=[CH:3]\F → O[C@@]1(Br)C[NH:1][C@H:2]([CH2:3]F)C1 (rearrangement): broken N1–H4; formed N1–C2, C3–H4; reaction energy -25 ± 3 kJ/mol; activation energy 268 ± 3 kJ/mol

N[CH2:1][C:2](O)(Br)[CH2:3]/C=[CH:4]\F → F[CH2:4]C=[CH2:3].N/[CH:1]=[C:2](\O)Br (fragmentation): broken C1–H5, C2–C3; formed C4–H5; reaction energy 136 ± 3 kJ/mol; activation energy 309 ± 3 kJ/mol

NCC(Br)(C/[CH:2]=[CH:3]\F)[OH:1] → NC[C@@]1(Br)C[CH2:2][C@H:3](F)[O:1]1 (rearrangement): broken O1–H4; formed O1–C3, C2–H4; reaction energy -61 ± 3 kJ/mol; activation energy 323 ± 3 kJ/mol

NC[C:1](Br)([OH:2])[CH2:3]/C=C\F → NC/[C:1](Br)=[CH:3]\C=C/F.[OH2:2] (loss of water): broken C1–O2, C3–H4; formed O2–H4; reaction energy 80 ± 3 kJ/mol; activation energy 324 ± 3 kJ/mol

C=NC(=[CH2:3])[O:4][OH:5].O=c1[nH]o[cH:1]c1[OH:2] → C=NC([CH2:3][CH:1]1ONC(=O)C1=[O:2])=[O:4].[OH2:5] (exchange): broken O2–H6, O4–O5; formed C1–C3, H6–O5; reaction energy -343 ± 4 kJ/mol; activation energy 74 ± 9 kJ/mol

C=N[C:3](OO)=[CH2:4].O=c1[nH]o[cH:1]c1[OH:2] → C=N[C@:3](OO)([C@@H:1]1ONC(=O)C1=[O:2])[CH3:4] (addition): broken O2–H5; formed C1–C3, H5–C4; reaction energy -81 ± 4 kJ/mol; activation energy 117 ± 4 kJ/mol

O=c1[nH]o[cH:1][c:2]1O.OOC(N=[CH2:3])=[CH2:4] → O=C1NO[C@@H:1]2[C@@:2]1(O)[CH2:4]C(OO)=N[CH2:3]2 ([4+2] cycloaddition): formed C1–C3, C2–C4; reaction energy -203 ± 4 kJ/mol; activation energy 152 ± 4 kJ/mol

OOC(N=[CH2:3])=[CH2:4].Oc1co[nH][c:2]1=[O:1] → OOC1=N[CH2:3][O:1][C:2]2(NOC=C2O)[CH2:4]1 ([4+2] cycloaddition): formed O1–C3, C2–C4; reaction energy -87 ± 4 kJ/mol; activation energy 170 ± 4 kJ/mol

C=C(OO)[N:4]=[CH2:3].O=c1[nH]o[cH:1]c1[OH:2] → C=C(OO)[N:4]([CH:1]1ONC(=O)C1=[O:2])[CH3:3] (addition): broken O2–H5; formed C1–N4, H5–C3; reaction energy -56 ± 4 kJ/mol; activation energy 178 ± 4 kJ/mol